Easiest reactions found, calculated (gas phase, no zero-point energy; products apart; closed-shell steps only; machine-learned potential)

reaction, barrier, reaction energy (kJ/mol)
CP1C[C@H](F)[C@@]1(C)CN -> C=C(CN)C(F)CPC | 242 ± 9 | 42 ± 3
CP1C[C@H](F)[C@@]1(C)CN -> C=N.C[C@H]1[C@@H](F)CP1C | 432 ± 3 | 100 ± 3
CC[C@H](C)[C@H](N)C(C)C -> CC/C(C)=C/C(C)C.N | 313 ± 3 | 49 ± 3
CC[C@H](C)[C@H](N)C(C)C -> CC[C@H](C)[C@H]([NH3+])[C-](C)C | 326 ± 3 | 320 ± 3
CC[C@H](C)[C@H](N)C(C)C -> C.C=C[C@@H](N)[C@@H](C)CC | 388 ± 9 | 85 ± 3
CC[C@H](C)[C@H](N)C(C)C -> CCC(N)(CC)C(C)C | 496 ± 3 | -4 ± 3